Calculated barriers (gas phase, no zero-point energy)

product, barrier (eV)

# CC(=O)CC=C=CN
C#CC(N)OC(=C)C	1.99 ± 0.02  ([3,3] sigmatropic shift)
N/C=C/C1CC(=O)C1	2.03 ± 0.09
CC(=O)C/C=C\C=N	2.31 ± 0.02  ([1,3] hydrogen shift)
C/C(O)=C\C=C=CN	2.78 ± 0.02  ([1,3] hydrogen shift)
C=C1CC=C(CN)O1	2.98 ± 0.09
C=C(O)CC=C=CN	2.99 ± 0.02  ([1,3] hydrogen shift)
Cc1ccc(CN)o1	3.01 ± 0.02

---

# O=CC=C=CF
F/C=C1/C=CO1	2.01 ± 0.02  (ring closure (ring of 4))
O/C=C\C#CF	2.18 ± 0.02  ([1,5] hydrogen shift)
O=C=C/C=C/F	2.55 ± 0.02  ([1,3] hydrogen shift)
OC=C=C=CF	2.92 ± 0.02  ([1,3] hydrogen shift)
C#CC(F)C=O	3.14 ± 0.02  ([1,3] shift of a group)
O=CC1C=C1F	3.48 ± 0.09